Isomers, calculated energies in kJ/mol (gas phase, no zero-point energy; best shapes found; machine-learned potential, ±3 kJ/mol)

| isomer | energy |
|---|---|
| C=C(C=O)[C@@](O)(F)[C@@H](O)F | 0 |
| C=C1[C@H](O)O[C@@H](O)C1(F)F | 7 |
| C=C1[C@H](O)O[C@]1(F)[C@@H](O)F | 67 |
| C[C@]12O[C@@H](F)[C@@]1(F)O[C@H]2O | 92 |

| isomer | energy |
|---|---|
| C[C@H]1OC(=N)[C@@H](N)P1 | 0 |
| CC1OC(N)(N)C=P1 | 13 |
| C[C@H]1O[C@@]2(N)N[C@H]2P1 | 97 |
| C/C=P/[C@@H]1N[C@]1(N)O | 119 |
| CC=[PH]=CNC(N)=O | 132 |
| C[C@@H](O)P[C@@H]1NC1=N | 159 |

| isomer | energy |
|---|---|
| CC(N)C(=S)CNO | 0 |
| C[C@H](N)[C@@]1(S)CNO1 | 33 |
| CC(N)C(=[SH+])CN[O-] | 132 |

| isomer | energy |
|---|---|
| CC(C)(C)C=C=C1[SiH2]S1 | 0 |
| CC(C)(C)C([SiH3])=C=C=S | 55 |
| CC(C)(C)C#CC([SiH3])=S | 61 |
| CC1(C)CC1C1=C([SiH3])S1 | 118 |
| CC1(C)CC1=C=C([SiH3])S | 120 |
| CC(C)(C)C#CC(=[SiH2])S | 136 |